Computed reactions, easiest found (gas phase, no zero-point energy; products apart; closed-shell steps only)

CC1OC=C2CP2O1
- CC=O.O=CC1=PC1: barrier 26 ± 1 kcal/mol; ΔE 19 ± 1 kcal/mol  (retro-[4+2] cycloaddition)
- CC1OC=CC=PO1: barrier 59 ± 2 kcal/mol; ΔE -29 ± 1 kcal/mol
- CC(=O)OCC1=PC1: barrier 64 ± 1 kcal/mol; ΔE -10 ± 1 kcal/mol
- C=COP1CC1C=O: barrier 76 ± 1 kcal/mol; ΔE -16 ± 1 kcal/mol
SC#C/C(=C\S)CS
- S=CC(=C=CS)CS: barrier 30 ± 1 kcal/mol; ΔE 0 ± 1 kcal/mol  ([1,5] hydrogen shift)
- S=C=C/C(=C\S)CS: barrier 44 ± 1 kcal/mol; ΔE -12 ± 1 kcal/mol
- SC=C=C1CSC1S: barrier 48 ± 2 kcal/mol; ΔE 4 ± 1 kcal/mol
- S=CC1=CC(S)SC1: barrier 50 ± 2 kcal/mol; ΔE -31 ± 1 kcal/mol
- C=S.SC=C=C=CS: barrier 52 ± 1 kcal/mol; ΔE 38 ± 1 kcal/mol
- SC#CC1(CS)CS1: barrier 56 ± 2 kcal/mol; ΔE 2 ± 1 kcal/mol
- SCC1=C=C(S)SC1: barrier 71 ± 1 kcal/mol; ΔE 13 ± 1 kcal/mol
C#C[C@H](O)O[C@@H](C)CC
- C#CC=O.CCC(C)O: barrier 46 ± 1 kcal/mol; ΔE 13 ± 1 kcal/mol
- C=C=CO.CCC(C)=O: barrier 47 ± 1 kcal/mol; ΔE 4 ± 1 kcal/mol
CN(N)N(C)SC=N
- C=NSC=N.CNN: barrier 67 ± 1 kcal/mol; ΔE 3 ± 1 kcal/mol
COC#CC1[BH-]2[NH2+]C21C
- COC#C/C=C(\C)BN: barrier 17 ± 1 kcal/mol; ΔE -53 ± 1 kcal/mol
- C=C1[NH2+][BH-]1C=C=COC: barrier 37 ± 1 kcal/mol; ΔE -15 ± 1 kcal/mol
C=C1[C@H](OC)NO[C@H]1C
- C=O.CC1=CNOC1C: barrier 47 ± 1 kcal/mol; ΔE 10 ± 1 kcal/mol  (loss of formaldehyde)
- C=C1C=NOC1C.CO: barrier 52 ± 1 kcal/mol; ΔE 1 ± 1 kcal/mol  (loss of methanol)
- C=CC(=C)C(NO)OC: barrier 65 ± 1 kcal/mol; ΔE 10 ± 1 kcal/mol
- CO[C@@H]1N2O[C@@H](C)[C@@]12C: barrier 89 ± 1 kcal/mol; ΔE 22 ± 1 kcal/mol
C#COC(C)=C=C
- CC#CCC=C=O: barrier 19 ± 1 kcal/mol; ΔE -42 ± 1 kcal/mol  ([3,3] sigmatropic shift)
- C=C=C=C.C=C=O: barrier 39 ± 1 kcal/mol; ΔE -9 ± 1 kcal/mol  (loss of ketene)
- C#C/C(C)=[O+]\[C-]=C: barrier 53 ± 1 kcal/mol; ΔE 33 ± 2 kcal/mol  ([1,6] hydrogen shift)
C=CC1=CC(=C)C(S)O1
- C=CC(=O)/C=C(/C)C=S: barrier 35 ± 1 kcal/mol; ΔE 2 ± 1 kcal/mol
- C=CC(=O)CC(=C)C=S: barrier 42 ± 1 kcal/mol; ΔE 2 ± 1 kcal/mol
- C=C/C(O)=C/C(=C)C=S: barrier 45 ± 1 kcal/mol; ΔE 8 ± 1 kcal/mol
- C=CC(=O)/C=C1/CC1S: barrier 52 ± 1 kcal/mol; ΔE 22 ± 1 kcal/mol  ([1,5] shift of a group)